Calculated relative energies of isomers, kcal/mol (electronic energies, gas phase; best shapes found; machine-learned potential, ±0.8 kcal/mol)

CC#CC(N)(O)C#CCNC < CC#CC1(O)N/C1=C/CNC < C/C=C1/NC1(O)C#CCNC < CC#CC([NH3+])(O)C#C[CH-]NC
0.0, 5.5, 6.3, 48.2